Calculated reactions, lowest barriers found (gas phase, no zero-point energy; relative to separate molecules; products apart, ions in contact; closed-shell steps only)

From CC(C)=C(C[SiH3])CCCl
→ CC(C)C1(CCCl)C[SiH2]1: ΔE = +56 ± 3 kJ/mol; barrier 233 ± 3 kJ/mol
→ C=CC(C[SiH3])=C(C)C.Cl: ΔE = +67 ± 3 kJ/mol; barrier 245 ± 3 kJ/mol  (loss of hydrogen chloride)
→ C=C(C)C(=C)CCCl.[SiH4]: ΔE = +120 ± 3 kJ/mol; barrier 261 ± 3 kJ/mol
→ CC1=C(C[SiH3])CCC1.Cl: ΔE = -6 ± 3 kJ/mol; barrier 315 ± 3 kJ/mol  (loss of hydrogen chloride)
→ C=C(C)C(=C)C[SiH3].CCl: ΔE = +92 ± 3 kJ/mol; barrier 327 ± 9 kJ/mol  (loss of chloromethane)
From Fc1ccc(CN=C=S)cc1.[CH2-][S+](C)C
→ C[S+](C)CC1(CN=C=S)C=C[C-](F)C=C1: ΔE = +83 ± 4 kJ/mol; barrier 140 ± 4 kJ/mol  (addition)
From CCC/C(O)=C(\C)CN
→ CCCC(=O)C(C)CN: ΔE = -30 ± 3 kJ/mol; barrier 185 ± 3 kJ/mol
→ C=C.C=C(O)C(C)CN: ΔE = +124 ± 3 kJ/mol; barrier 250 ± 3 kJ/mol  (loss of ethylene)
→ C=C(C)/C(O)=C/CC.N: ΔE = +61 ± 3 kJ/mol; barrier 327 ± 3 kJ/mol  (loss of ammonia)
→ CCC=C=C(C)CN.O: ΔE = +129 ± 3 kJ/mol; barrier 340 ± 3 kJ/mol  (loss of water)
From C#COPCF.CC(S)NO
→ CC(NO)SC[C]OPCF: ΔE = +1 ± 3 kJ/mol; barrier 169 ± 9 kJ/mol  (addition)
→ C=C(OPCF)SC(C)NO: ΔE = -190 ± 3 kJ/mol; barrier 213 ± 9 kJ/mol  (addition)
From C=C(C#CC)C(=C)CC
→ C=C=C=C(C)C(=C)CC: ΔE = +34 ± 2 kJ/mol; barrier 295 ± 2 kJ/mol  ([1,5] hydrogen shift)
→ C=C1CC/C(=C/C)C1=C: ΔE = -103 ± 2 kJ/mol; barrier 302 ± 8 kJ/mol
→ C#CCC.C=C=C=CC: ΔE = +213 ± 2 kJ/mol; barrier 351 ± 2 kJ/mol
→ CCC1=C2CC2=C(C)C1: ΔE = +140 ± 2 kJ/mol; barrier 381 ± 2 kJ/mol
From CC(C)(CF)C(=S)CN
→ CC(C)(CF)/C(S)=C\N: ΔE = -7 ± 3 kJ/mol; barrier 231 ± 3 kJ/mol  ([1,3] hydrogen shift)
→ C[C@@]1(CF)C[C@]1(S)CN: ΔE = +36 ± 3 kJ/mol; barrier 275 ± 3 kJ/mol
→ CC(C)=CF.NCC=S: ΔE = +102 ± 3 kJ/mol; barrier 283 ± 9 kJ/mol
→ C=N.CC(C)(C=S)CF: ΔE = +100 ± 3 kJ/mol; barrier 291 ± 9 kJ/mol
→ CC(C)(F)CC(=S)CN: ΔE = -29 ± 3 kJ/mol; barrier 342 ± 3 kJ/mol
→ CCC(C)(F)C(=S)CN: ΔE = -17 ± 3 kJ/mol; barrier 343 ± 3 kJ/mol
→ CNC(=S)C(C)(C)CF: ΔE = -67 ± 3 kJ/mol; barrier 369 ± 3 kJ/mol
→ C=[NH+]C([S-])C(C)(C)CF: ΔE = +93 ± 3 kJ/mol; barrier 383 ± 3 kJ/mol
From CNC/C(Cl)=C(/C)CO
→ C=C(C)/C(Cl)=C/NC.O: ΔE = +14 ± 3 kJ/mol; barrier 295 ± 3 kJ/mol  (loss of water)
→ CNC[C@@H](Cl)[C@@]1(C)CO1: ΔE = +44 ± 3 kJ/mol; barrier 305 ± 3 kJ/mol
→ CNC/C(CO)=C(/C)Cl: ΔE = +4 ± 3 kJ/mol; barrier 335 ± 3 kJ/mol
→ C[C@@H](CO)[C@]1(Cl)CN1C: ΔE = +36 ± 3 kJ/mol; barrier 335 ± 9 kJ/mol
→ CNC[C@@]1(Cl)C[C@@]1(C)O: ΔE = +33 ± 3 kJ/mol; barrier 343 ± 9 kJ/mol
→ C/C=C(\Cl)CNC.C=O: ΔE = +91 ± 3 kJ/mol; barrier 367 ± 3 kJ/mol  (loss of formaldehyde)
From CCNC(C)=C=C(C)C
→ C=C.CC(=N)C=C(C)C: ΔE = +19 ± 3 kJ/mol; barrier 212 ± 3 kJ/mol  (loss of ethylene)
→ C.C=C(C)C#CNCC: ΔE = +104 ± 3 kJ/mol; barrier 399 ± 3 kJ/mol  (loss of methane)
→ C.C=NC(C)=C=C(C)C: ΔE = +80 ± 3 kJ/mol; barrier 435 ± 3 kJ/mol  (loss of methane)
From C1=CPCCC1.C1=N[C@@]23ON[C@@]12O3
→ C1=N[C@@]23ON([C@H]4CCCPC4)[C@@]12O3: ΔE = -90 ± 9 kJ/mol; barrier 216 ± 10 kJ/mol  (addition)
From C=NC(S)CS.OCC1=C(O)C1
→ C=NC(S)CS.O=C1CC1CO: ΔE = -90 ± 4 kJ/mol; barrier 57 ± 4 kJ/mol  (hydrogen shift, carried by another molecule)
→ C=NC(S)CS.CC(=C=O)CO: ΔE = -175 ± 4 kJ/mol; barrier 77 ± 4 kJ/mol
→ OCC1=C(OCNC(S)CS)C1: ΔE = -62 ± 4 kJ/mol; barrier 119 ± 4 kJ/mol  (addition)
→ C=NC(S)C[S-].OCC1CC1=[OH+]: ΔE = +107 ± 9 kJ/mol; barrier 141 ± 4 kJ/mol  (hydrogen transfer between molecules)
From C/N=N/C=O.N[SiH2]NCO
→ C/N=N/C(O)N[SiH2]NCO: ΔE = -57 ± 3 kJ/mol; barrier 133 ± 3 kJ/mol  (addition)
→ CN(NC=O)N[SiH2]NCO: ΔE = -17 ± 3 kJ/mol; barrier 219 ± 3 kJ/mol  (addition)
From CC1=C(C)C12CC2
→ C=C1C(C)=C1CC: ΔE = -60 ± 1 kJ/mol; barrier 242 ± 2 kJ/mol
→ C=CC1C(C)=C1C: ΔE = -68 ± 1 kJ/mol; barrier 281 ± 1 kJ/mol
→ CC=C1C(C)=C1C: ΔE = -60 ± 1 kJ/mol; barrier 283 ± 1 kJ/mol
→ C=C1C(=C)C12CC2.[H][H]: ΔE = +142 ± 1 kJ/mol; barrier 291 ± 1 kJ/mol  (loss of hydrogen)